[R]C(=O)C1CC1 ([1,3] shift of a group): calculated barriers against R (gas phase, electronic energies; closed-shell steps only; lowest routes found)

R = ethyl: CCC(=O)C1CC1 → CCC1=CCCO1

R,barrier / kJ/mol,reaction energy / kJ/mol
trifluoromethoxy,261 ± 3,52 ± 3
ethyl,242 ± 1,-6 ± 1
mercapto,242 ± 2,26 ± 2
ethynyl,229 ± 1,-16 ± 1
amino,259 ± 2,48 ± 2
chloro,250 ± 9,35 ± 2
difluoromethyl,229 ± 2,-13 ± 2
trifluoromethyl,227 ± 3,-17 ± 3
isopropyl,241 ± 1,-8 ± 1